Easiest reactions found, calculated (gas phase, electronic energies; reactants and products apart; closed-shell steps only; from a machine-learned potential)

From CC/C(Cl)=C(/CO)SC
  CC[C@@H](Cl)[C@]1(SC)CO1   barrier 279 ± 3 kJ/mol, ΔE = 51 ± 3 kJ/mol
  C=C(SC)C(O)(Cl)CC   barrier 293 ± 3 kJ/mol, ΔE = -17 ± 3 kJ/mol
  C=O.CC/C(Cl)=C\SC   barrier 370 ± 3 kJ/mol, ΔE = 83 ± 3 kJ/mol
  CCC(Cl)=C=CO.CS   barrier 373 ± 9 kJ/mol, ΔE = 149 ± 3 kJ/mol
From CCSC1CC(=O)O1
  C=CSCC.O=C=O   barrier 125 ± 2 kJ/mol, ΔE = -52 ± 2 kJ/mol
  C=C=O.CCSC=O   barrier 211 ± 2 kJ/mol, ΔE = 89 ± 2 kJ/mol
  CCSC(=O)CC=O   barrier 230 ± 2 kJ/mol, ΔE = -19 ± 2 kJ/mol
  O=C1CCSC(O)C1   barrier 328 ± 2 kJ/mol, ΔE = -38 ± 2 kJ/mol
  CCSC(O)C=C=O   barrier 340 ± 2 kJ/mol, ΔE = 70 ± 2 kJ/mol
From C[C@@H](F)[C@@H](N)F
  CC(F)C=N.F   barrier 186 ± 2 kJ/mol, ΔE = 73 ± 2 kJ/mol
  C/C(F)=C\N.F   barrier 228 ± 2 kJ/mol, ΔE = 86 ± 2 kJ/mol
  C=CC(N)F.F   barrier 272 ± 2 kJ/mol, ΔE = 71 ± 2 kJ/mol
  C[C@H]1N[C@H]1F.F   barrier 308 ± 2 kJ/mol, ΔE = 134 ± 2 kJ/mol
  C/C=C(\N)F.F   barrier 310 ± 2 kJ/mol, ΔE = 70 ± 2 kJ/mol
  C/C(F)=C/N.F   barrier 342 ± 2 kJ/mol, ΔE = 73 ± 2 kJ/mol
  CCF.N=CF   barrier 462 ± 2 kJ/mol, ΔE = 94 ± 2 kJ/mol
From C#C/C(O)=C\N.FC1=C(NS)C1
  N[C@@H]1C(O)=C=C[C@@]2(NS)C[C@@]12F   barrier 83 ± 4 kJ/mol, ΔE = -219 ± 4 kJ/mol
From CCCNC#CN
  C=CC.N=C=CN   barrier 202 ± 2 kJ/mol, ΔE = 37 ± 2 kJ/mol
  C[C@@H]1CN[C][C@@H]1N   barrier 202 ± 2 kJ/mol, ΔE = -27 ± 2 kJ/mol
  NC1[C]NCCC1   barrier 251 ± 2 kJ/mol, ΔE = -23 ± 2 kJ/mol
  CCCN[C]C=N   barrier 295 ± 2 kJ/mol, ΔE = 32 ± 2 kJ/mol
  CCCN=C=C=N.[H][H]   barrier 383 ± 2 kJ/mol, ΔE = 147 ± 2 kJ/mol
  C=NC#CN.CC   barrier 425 ± 2 kJ/mol, ΔE = 95 ± 2 kJ/mol
From C[C@H](N)[C@H]([SiH3])[C@@H](C)O
  C/C=C(\[SiH3])C(C)N.O   barrier 281 ± 2 kJ/mol, ΔE = 41 ± 2 kJ/mol
  C=C[C@H]([SiH3])[C@@H](C)O.N   barrier 303 ± 2 kJ/mol, ΔE = 60 ± 2 kJ/mol
  CC(N)C[SiH3].CC=O   barrier 356 ± 2 kJ/mol, ΔE = 47 ± 2 kJ/mol
  C.C[C@H](N)[C@H]([SiH3])C=O   barrier 376 ± 2 kJ/mol, ΔE = 29 ± 2 kJ/mol
From CO/N=C(\C)C1CC1
  C.C=C(N=O)C1CC1   barrier 337 ± 9 kJ/mol, ΔE = 114 ± 2 kJ/mol
From CCCCCNCF
  C=NCCCCC.F   barrier 187 ± 2 kJ/mol, ΔE = 60 ± 2 kJ/mol
  C=NCF.CCCC   barrier 447 ± 2 kJ/mol, ΔE = 92 ± 2 kJ/mol
From BN1C(=C)C(=C=O)C1(C)F
  BN1C(=C)C(C(=O)F)=C1C   barrier 174 ± 3 kJ/mol, ΔE = -66 ± 3 kJ/mol
  BN1C2=C(C(=O)C2)C1(C)F   barrier 218 ± 3 kJ/mol, ΔE = 152 ± 3 kJ/mol
  BN1C(=C)C(=C=O)C1=C.F   barrier 234 ± 3 kJ/mol, ΔE = 77 ± 3 kJ/mol
  BN(C(=C)F)C(=C)C#CO   barrier 272 ± 3 kJ/mol, ΔE = 147 ± 3 kJ/mol
From C=C1O[C@@H]2S[C@@H](C=S)N[C@H]1S2
  C=C1C=N[C@H](C=S)S[C@H](S)O1   barrier 231 ± 3 kJ/mol, ΔE = 60 ± 3 kJ/mol
From C#CC[C@@H](C)[C@]1(S)C=C1C
  C#CCC(C)C(=S)C(=C)C   barrier 181 ± 3 kJ/mol, ΔE = -126 ± 3 kJ/mol
From C/C=C(/O)P.N[C@@H]1[C@@H]2NO[C@H]12
  C/C=C(/O)P.N=CC(O)C=N   barrier 104 ± 9 kJ/mol, ΔE = -285 ± 3 kJ/mol
  CC[C@@](O)(P)N[C@@H]1[C@@H]2NO[C@H]12   barrier 256 ± 3 kJ/mol, ΔE = -70 ± 3 kJ/mol